[1,3] shift of a group, calculated (gas phase, no zero-point energy; closed-shell steps only)

(barrier, reaction energy; kJ/mol)
CCCSC(=O)C(C)N>>CCCOC(=S)C(C)N  268 ± 3  55 ± 3
C=C1OC1(C(C)=N)C(C)=O>>CC(=N)C1(C(C)=O)CC1=O  159 ± 9  -41 ± 3
N=CC/C(Cl)=C\Br>>C=C(Cl)C(Br)C=N  304 ± 2  -4 ± 2
C=C/C(=C\CC)N(C)O>>C=C/C(=N/C)C(O)CC  208 ± 3  -142 ± 3
C[BH-](C)OC(C)=[NH2+]>>CBOC(C)(C)N  156 ± 2  -63 ± 2
CC(C)(O)/C(Cl)=C/SP>>CC(C)(O)C(P)(Cl)C=S  243 ± 3  50 ± 3
CN1CBC(=O)C1=O>>CN1CBOC1=C=O  228 ± 3  15 ± 2
COC1=CCSC(C)O1>>C[C@@H]1OC(=O)[C@H](C)CS1  292 ± 3  -125 ± 3
NCC1=CC2CN12>>NCC1=N[C@@H]2C[C@H]12  108 ± 2  -39 ± 2
C/C=N/[C@@H]1C(=O)[C@@H]1O>>C[C@H]1N=C[C@@H](O)C1=O  122 ± 9  -188 ± 2
C=C1CCCC(=S)C1F>>FCC1=CC(=S)CCC1  261 ± 3  -26 ± 3
C#CN(O)CCOO>>OC=C=NCCOO  199 ± 9  -185 ± 2
CC[C@@]1(F)C(C)=C2C[C@@H]1CO2>>CC[C@]1(F)[C@@H]2CC(=O)[C@@]1(C)C2  85 ± 9  -279 ± 3
CCC1C(=S)[O+]1[BH2-]C1=NCSC1>>CCC1[S+]=C1O[BH2-]C1=NCSC1  92 ± 4  -103 ± 4
CC1(C(N)=O)CC1=O>>CC1=C(N)OCC1=O  141 ± 9  -96 ± 2
FC1=C[C@@H]2CN[C@H]1P2>>FC1=CNC[C@@H]2P[C@H]12  132 ± 9  -12 ± 2
CC[C@@]1(F)C(Br)=CO[C@H]1C>>CCC1=C(Br)[C@H](F)O[C@H]1C  202 ± 3  -27 ± 3
CC(C)=C=C(O)O>>CC#CC(C)(O)O  381 ± 1  -15 ± 1